Computed barriers for different R in [R]c1ccco1 with formic acid (addition) (gas phase, no zero-point energy; relative to separate molecules; lowest routes found; from a machine-learned potential, ±0.6 kcal/mol)

R = bromo: Brc1ccco1.O=CO → O=COC1CC=C(Br)O1

barrier relative to R = H, reaction energy (kcal/mol)
- ethyl  -1.9  -2.9
- bromo  1.2  -2.3
- chloro  1.2  -2.5
- H  0.0  -1.1
- isopropenyl  -0.9  -2.0
- 2-hydroxyethyl  -0.1  -1.2
- trifluoromethoxy  1.3  -4.0
- aminomethyl  -1.0  -2.7
- 2-thienyl  -0.2  -2.6
- acetoxy  0.1  -3.6
(R = H: 37.7 kcal/mol)